Calculated reactions, lowest barriers found (gas phase, no zero-point energy; reactants and products apart; closed-shell steps only; from a machine-learned potential)

Start: C=CC(C)CCCl

| product | barrier (kcal/mol) | reaction energy (kcal/mol) | kind |
|---|---|---|---|
| C/C=C/C.C=CCl | 59.1 ± 0.5 | 24.6 ± 0.5 |  |
| C/C=C\C.C=CCl | 61.5 ± 0.5 | 25.7 ± 0.5 |  |
| C=CC(C)C=C.Cl | 62.1 ± 0.5 | 20.2 ± 0.5 | loss of hydrogen chloride |
| C[C@H]1CCC[C@H]1Cl | 79.6 ± 0.5 | -17.5 ± 0.5 |  |
| C[C@H]1CC[C@@H](Cl)C1 | 102.7 ± 0.5 | -16.5 ± 0.5 |  |

Start: C/C=C1/O[C@H](C)C[C@@H]1F

| product | barrier (kcal/mol) | reaction energy (kcal/mol) | kind |
|---|---|---|---|
| C=CCC(F)C(=O)CC | 56.1 ± 0.6 | 1.4 ± 0.6 |  |
| C/C=C1\C=CC(C)O1.F | 57.4 ± 0.6 | 8.5 ± 0.6 | loss of hydrogen fluoride |
| C=CC1=CCC(C)O1.F | 62.2 ± 0.7 | 10.3 ± 0.6 | loss of hydrogen fluoride |
| C=CCC(F)/C(O)=C\C | 68.7 ± 0.6 | 13.6 ± 0.6 |  |
| CC#C[C@@H](F)C[C@@H](C)O | 84.4 ± 0.6 | 24.2 ± 0.6 |  |

Start: CC(=S)C1=CN1.CC1NC2=C1C2

| product | barrier (kcal/mol) | reaction energy (kcal/mol) | kind |
|---|---|---|---|
| CC(=S)C1=C[NH+]1C12C[C-]1C(C)N2 | 8.1 ± 0.8 | -20.4 ± 2.2 | addition |